Isomers, calculated energies in kcal/mol (gas phase, no zero-point energy; best shapes found; ±0.6 kcal/mol)

C/C(=C\C=N)C1=NC1 < CC(/C=C/N)=C1C=N/1 < CC(=C=CN)C1=NC1 < CC(/C=C\N)=C1C=N/1 < C/C(C#CN)=C1\CN1 < C[N+]#CC(C)=C=C[NH-]
0.0, 16.3, 17.9, 18.0, 26.2, 38.2